Calculated relative energies of isomers, kcal/mol (gas phase, electronic energies; best shapes found)

CC1(F)N=CCN1N  0.0
N=C1CC(F)N(N)C1  1.2 ± 0.6
C=CNC/C(F)=N/N  12.8 ± 0.6
C=C(F)N(N)CC=N  24.6 ± 0.6

C=N/C(C)=N\NC  0.0
CNNC1=NCC1  8.8 ± 0.5
C=NC(=C)NNC  13.6 ± 0.5

B[Si](C)(NC=C)NC=N  0.0
B[Si](C)(/N=C/N)NC=C  0.5 ± 0.6
B[Si](C)(/N=C/C)NC=N  1.3 ± 0.6

C[C@@H]1OC[C@]2(C)COCC[C@H]12  0.0
C=COCC1(C)CCCOC1  16.4 ± 0.5
C=CCC(C)(CO)COC=C  29.5 ± 0.5

C=C1[C@@H](N)[C@@]12C(=N)[C@@H]2Cl  0.0
C=C1[C@@H](N)[C@@]12N/C2=C\Cl  7.8 ± 0.6
C#CC(N)C1=C(CCl)N1  25.6 ± 0.6

C=C(SC#N)C(=O)/C=N/C  0.0
C=N/C=C(/O)C(=C)SC#N  11.2 ± 0.7
C=[N+]1C=C([O-])C1(C)SC#N  16.4 ± 0.7
C=C(SC#N)C(O)=C=NC  23.1 ± 0.7
C=N[C@@H]1C(=O)[C@@]1(C)SC#N  28.0 ± 0.7
C=N/C=C([O-])/C(C)=[S+]\C#N  44.6 ± 2.1

N[C@@H]1CC[C@@H](P)C1=O  0.0
N=CC[C@H]1[C@H](O)[C@@H]1P  35.8 ± 0.6
N[C@@H]1C[C@@H]2[C@@H](P)[C@]12O  42.8 ± 0.6

C#CC1=NCCC1  0.0
C#C/C(C=C)=N/C  21.7 ± 0.5
C#CC1(N=C)CC1  28.0 ± 0.5
C#C[C-]1CC[N+]1=C  50.4 ± 0.5

CC(=C=O)C(C)C  0.0
CC#COC(C)C  33.6 ± 0.3
C=C[C]OC(C)C  56.0 ± 0.3
C/C=[C-]/[O+]=C(C)C  70.2 ± 0.3

C[C@H]1O[C@@H](O)[C@]2(BO2)[C@H]1C  0.0
C[C@@H](O)[C@H](C)[C@]1(C=O)BO1  6.2 ± 0.7
C[C@@H](O)[C@H](C)[C@]1(C#[O+])[BH2-]O1  23.9 ± 0.7